Computed reactions and their energies (gas phase, electronic energies; reactants and products apart)

{
  "reactant": "C/C(CBr)=C(/C)N=C=S",
  "reactions_ev": [
    {
      "product": "Br.C=C(C)C(=C)N=C=S",
      "reaction_energy": 0.89,
      "error": 0.03,
      "type": "loss of hydrogen bromide"
    },
    {
      "product": "C=C(CBr)/C(C)=N\\C=S",
      "reaction_energy": 0.97,
      "error": 0.03,
      "type": "[1,5] hydrogen shift"
    },
    {
      "product": "C=C=C(C)CBr.N#CS",
      "reaction_energy": 2.01,
      "error": 0.03
    },
    {
      "product": "CC(=C/Br)/C(C)=N\\C=S",
      "reaction_energy": 0.91,
      "error": 0.03,
      "type": "[1,5] hydrogen shift"
    },
    {
      "product": "CC1=NC(=S)CC1CBr",
      "reaction_energy": -0.09,
      "error": 0.03
    }
  ]
}

{
  "reactant": "C=CC(N)(C(C)C)N(C)CN",
  "reactions_ev": [
    {
      "product": "C/C=C(\\N)C(C)C.C=NCN",
      "reaction_energy": 0.29,
      "error": 0.03
    },
    {
      "product": "C=CC(N)(NC)C(C)C.C=N",
      "reaction_energy": 0.77,
      "error": 0.03
    },
    {
      "product": "C/C=C(/N)N(C)CN.C=CC",
      "reaction_energy": 0.68,
      "error": 0.03,
      "type": "loss of propene"
    }
  ]
}

{
  "reactant": "NC1=C(F)CO1.O=C1CC(=O)S1",
  "reactions_ev": [
    {
      "product": "N=C1OC[C@]1(F)[C@@]1(O)CC(=O)S1",
      "reaction_energy": -1.39,
      "error": 0.04,
      "type": "addition"
    },
    {
      "product": "[NH2+]=C1OCC1(F)C(=O)CC(=O)[S-]",
      "reaction_energy": -0.48,
      "error": 0.04
    },
    {
      "product": "N=C1OC[C@]1(F)O[C@H]1CC(=O)S1",
      "reaction_energy": -1.16,
      "error": 0.04,
      "type": "addition"
    }
  ]
}

{
  "reactant": "COc1ccc(/C=C\\S)cc1",
  "reactions_ev": [
    {
      "product": "COC1=CC/C(=C\\C=S)C=C1",
      "reaction_energy": 0.99,
      "error": 0.03,
      "type": "[1,5] hydrogen shift"
    },
    {
      "product": "C[O+]=C1C=CC(=CC[S-])C=C1",
      "reaction_energy": 1.86,
      "error": 0.09,
      "type": "[1,2] hydrogen shift"
    },
    {
      "product": "COC1=CC=C2C=CSC2C1",
      "reaction_energy": 0.3,
      "error": 0.03
    }
  ]
}